Isomers, calculated energies in kcal/mol (gas phase, no zero-point energy; best shapes found; machine-learned potential)

| isomer | energy |
|---|---|
| COCC(O)C=C=N | 0.0 |
| COCC(N)=C=CO | 6.2 ± 0.6 |
| COCC=C=C(N)O | 8.3 ± 0.6 |
| COCC(O)C#CN | 12.6 ± 0.6 |

---

| isomer | energy |
|---|---|
| O=C1C(S)=C(F)OC1(O)Cl | 0.0 |
| O=C=C(S)C(F)OC(=O)Cl | 1.5 ± 0.7 |
| O=C1C(=S)[C@@H](F)O[C@@]1(O)Cl | 8.2 ± 0.7 |
| O=C(Cl)C(=O)C(=O)C(F)S | 8.8 ± 0.7 |
| O[C@]12O[C@@]1(Cl)O[C@H](F)C2=S | 28.1 ± 0.7 |
| O=C=C(Cl)OC(F)C(=O)S | 31.1 ± 0.7 |
| O=C1[C@]2(Cl)O[C@H](F)[C@@]1(S)O2 | 31.7 ± 0.7 |

---

| isomer | energy |
|---|---|
| N=C1CCCC1C=O | 0.0 |
| NC1=CCCC1C=O | 2.3 ± 0.6 |
| N=C1[C@@H]2CC[C@H]1[C@@H]2O | 25.3 ± 0.6 |
| N=C=CCC/C=C\O | 34.0 ± 0.6 |
| O=CC1CCC=[C-][NH2+]1 | 68.0 ± 0.6 |
| [NH2+]=C=CCC/C=C\[O-] | 88.3 ± 2.1 |

---

| isomer | energy |
|---|---|
| CCC1=C(SC)C[SiH2]C1 | 0.0 |
| C=C(CC)C(=C)[SiH2]SC | 2.9 ± 0.7 |
| C=C(CC)C(=S)C[SiH2]C | 8.9 ± 0.7 |
| C=C(CC)C1(SC)C[SiH2]1 | 33.9 ± 0.7 |
| CC/C(C)=C(/C=[SiH2])SC | 41.1 ± 0.7 |

---

| isomer | energy |
|---|---|
| C1C[Si@@H]2N[C@H](O1)SO2 | 0.0 |
| S[C@@]12N[SiH2][C@@H](CO1)O2 | 30.3 ± 0.6 |
| OSC1N[SiH2]C=CO1 | 37.5 ± 0.6 |
| C1O[C@H]2N[SiH2][C@@H]1OS2 | 46.2 ± 0.6 |
| SOC1COC=N[SiH2]1 | 47.3 ± 0.6 |
| O=CCOC(S)[NH+]=[SiH-] | 58.0 ± 0.6 |

---

| isomer | energy |
|---|---|
| C[SiH](N)C#CC(=O)O | 0.0 |
| O=C(O)C1=C[SiH2]CN1 | 6.5 ± 0.6 |
| NC[SiH2]C#CC(=O)O | 37.5 ± 0.6 |
| NC[SiH]1C=C1C(=O)O | 41.8 ± 0.6 |

---

| isomer | energy |
|---|---|
| C=CC(=C=C=S)N=N | 0.0 |
| N=NC1=CCC1=C=S | 2.5 ± 0.6 |
| [S-]C1=C2CC=C2N=[NH+]1 | 11.0 ± 2.1 |
| C1=CCC#CSNN=1 | 22.1 ± 0.6 |

---

| isomer | energy |
|---|---|
| CC(=O)OCC(C)C=O | 0.0 |
| C=C(C)COOC(C)=O | 69.0 ± 0.4 |
| C=C1OCC(C)COO1 | 83.9 ± 0.4 |
| C=C1COOC(C)OC1 | 84.7 ± 0.4 |

---

| isomer | energy |
|---|---|
| C#CCOOC(C)=O | 0.0 |
| C#CCOOC(=C)O | 23.8 ± 0.3 |
| CC1(O)C=C=COO1 | 24.3 ± 0.3 |

---

| isomer | energy |
|---|---|
| C#CC(=O)C(=N)S | 0.0 |
| OC1=C=CNC1=S | 16.6 ± 2.1 |
| [O-]C1=C=C[NH+]=C1S | 29.0 ± 0.5 |